Easiest reactions found, calculated (gas phase, electronic energies; reactants and products apart; closed-shell steps only)

C=CN(C)C.CS(=O)C=N

| product | barrier (eV) | reaction energy (eV) | kind |
|---|---|---|---|
| CN(C)/C=C\N[CH-][S+](C)O | 2.50 ± 0.03 | 0.59 ± 0.03 | addition |

C#[N+][O-].N=CC(F)(F)F

| product | barrier (eV) | reaction energy (eV) | kind |
|---|---|---|---|
| FC(F)(F)C1C=NON1 | 0.74 ± 0.03 | -0.56 ± 0.03 | [3+2] cycloaddition |
| C#N.[O-]/[NH+]=C\C(F)(F)F | 2.55 ± 0.03 | -0.48 ± 0.03 | substitution at oxygen |

Br.COc1ccc(C=N)cc1

| product | barrier (eV) | reaction energy (eV) | kind |
|---|---|---|---|
| COC1(Br)C=CC(C=N)=CC1 | 1.41 ± 0.03 | 0.58 ± 0.04 | addition |
| COC1=CCC(Br)(C=N)C=C1 | 1.80 ± 0.04 | 0.64 ± 0.04 | addition |
| COC1=C[C@@H](Br)[C@H](C=N)C=C1 | 1.81 ± 0.04 | 0.64 ± 0.04 | addition |
| COC1=CC=C(C=N)CC1Br | 1.91 ± 0.03 | 0.46 ± 0.03 | addition |
| CO[C@@H]1C=CC(C=N)=C[C@H]1Br | 2.29 ± 0.03 | 0.79 ± 0.03 | addition |

CCN=N.O=C(Cl)C1=NOO1

| product | barrier (eV) | reaction energy (eV) | kind |
|---|---|---|---|
| C/C=N/NC1(C(=O)Cl)NOO1 | 1.71 ± 0.03 | -0.65 ± 0.03 | addition |
| CC/N=N/C1(C(=O)Cl)NOO1 | 1.83 ± 0.03 | -0.26 ± 0.03 | addition |

CS(=O)(=O)C=N.P

| product | barrier (eV) | reaction energy (eV) | kind |
|---|---|---|---|
| CS(=O)([O-])=C[NH2+]P | 1.59 ± 0.09 | 0.84 ± 0.02 | addition |
| C[SH](=O)(C=N)OP | 2.97 ± 0.02 | 1.87 ± 0.02 | addition |

O=C1CCNC(C2COC2)S1

| product | barrier (eV) | reaction energy (eV) | kind |
|---|---|---|---|
| OC(=S)CC/N=C/C1COC1 | 1.44 ± 0.03 | 0.66 ± 0.03 |  |
| OC(=S)CCNC=C1COC1 | 1.99 ± 0.03 | 0.93 ± 0.03 |  |
| C=NC(SC(=C)O)C1COC1 | 2.50 ± 0.03 | 1.45 ± 0.03 |  |
| S=C1CCN/C=C/COCO1 | 2.61 ± 0.03 | 0.31 ± 0.03 |  |
| O=C=CCNC(S)C1COC1 | 2.92 ± 0.03 | 1.30 ± 0.03 |  |

CSC=N.Cl

| product | barrier (eV) | reaction energy (eV) | kind |
|---|---|---|---|
| CSC(N)Cl | 0.31 ± 0.02 | -0.47 ± 0.02 | addition |
| CS.N=CCl | 1.96 ± 0.02 | 0.33 ± 0.02 |  |
| CSC(=N)Cl.[H][H] | 3.17 ± 0.02 | 0.63 ± 0.02 |  |
| CCl.N=CS | 3.19 ± 0.02 | 0.34 ± 0.02 |  |
| CSCNCl | 3.26 ± 0.09 | 0.85 ± 0.02 | addition |

CC1=C=CSC=C1C

| product | barrier (eV) | reaction energy (eV) | kind |
|---|---|---|---|
| C#C/C(C)=C(/C)C=S | 0.90 ± 0.03 | 0.00 ± 0.03 | ring opening |
| CC1=C(C)C2SC=C12 | 2.60 ± 0.03 | 0.88 ± 0.02 | ring closure (ring of 4) |
| C#CC.CC#CC=S | 2.83 ± 0.03 | 1.79 ± 0.03 | retro-[4+2] cycloaddition |
| CC1=C(C)CSC#C1 | 2.95 ± 0.02 | 1.04 ± 0.02 | [1,5] hydrogen shift |

[BH3-]C(C=[N+](C)C)OC

| product | barrier (eV) | reaction energy (eV) | kind |
|---|---|---|---|
| BC(CN(C)C)OC | 0.17 ± 0.02 | -0.28 ± 0.02 | [1,3] hydrogen shift |
| BC(COC)N(C)C | 0.38 ± 0.03 | -0.24 ± 0.02 |  |

CC1=NC(C)(C)C(C)=C(C)C1

| product | barrier (eV) | reaction energy (eV) | kind |
|---|---|---|---|
| CC1=C[C@@H](C)[C@@]2(C)N1C2(C)C | 2.82 ± 0.03 | 0.89 ± 0.03 |  |

C/C=C1\C(=N)C1(N)N

| product | barrier (eV) | reaction energy (eV) | kind |
|---|---|---|---|
| CC=C=C([NH-])C(N)=[NH2+] | 0.61 ± 0.02 | -0.21 ± 0.03 | ring opening |
| C/C=C(\[C]N)C(=N)N | 1.07 ± 0.02 | -0.68 ± 0.02 |  |

BO.N=CC1CO1

| product | barrier (eV) | reaction energy (eV) | kind |
|---|---|---|---|
| N=CCCOBO | 1.54 ± 0.02 | -3.26 ± 0.02 |  |
| BO[C@@H](N)[C@@H]1CO1 | 1.57 ± 0.02 | -0.63 ± 0.02 | addition |
| CC(C=N)OBO | 1.78 ± 0.02 | -3.41 ± 0.02 |  |
| BOCC(O)C=N | 2.39 ± 0.02 | -1.07 ± 0.02 |  |